Isomers, calculated energies in kcal/mol (electronic energies, gas phase; best shapes found; ±0.6 kcal/mol)

C=NCC(N)C(=C)C#N < CN1CC=C(C#N)CN1 < C=C(C#N)C1CN(C)N1 < C=C(C#N)[C-]1C[NH+](C)N1
0, 6, 31, 85